Calculated reactions, lowest barriers found (electronic energies, gas phase; products apart; closed-shell steps only)

From CC1=C(P(C)F)C1
  C=PC1=C(C)C1.F   energy change 38.6 ± 0.5 kcal/mol, barrier 64.5 ± 0.5 kcal/mol
  C=C1C/C1=P\C.F   energy change 35.8 ± 0.5 kcal/mol, barrier 65.9 ± 0.5 kcal/mol
  C.CC1=CC/1=P/F   energy change 23.1 ± 0.5 kcal/mol, barrier 74.7 ± 2.1 kcal/mol
  C.CC1=CC/1=P\F   energy change 23.0 ± 0.5 kcal/mol, barrier 75.2 ± 2.1 kcal/mol
  C.C=C1C/C1=P/F   energy change 19.6 ± 0.5 kcal/mol, barrier 75.8 ± 0.5 kcal/mol
  C/P=C1C=C\1C.F   energy change 37.6 ± 0.5 kcal/mol, barrier 77.3 ± 0.5 kcal/mol
  C/P=C1C=C/1C.F   energy change 38.0 ± 0.5 kcal/mol, barrier 80.3 ± 0.5 kcal/mol

From CC[C@]1(NC)[C@H]2CC[C@]1(F)O2
  CC/C(=C/CCC(=O)F)NC   energy change -26.2 ± 0.8 kcal/mol, barrier 47.6 ± 0.8 kcal/mol
  CC/C(NC)=C(\F)CCC=O   energy change -3.7 ± 0.8 kcal/mol, barrier 59.8 ± 0.9 kcal/mol
  CC[C-]([NH2+]C)C1(F)CC=CO1   energy change 37.9 ± 0.8 kcal/mol, barrier 80.0 ± 0.8 kcal/mol
  CC/C(=N\C)C1(F)CCCO1   energy change -19.7 ± 0.8 kcal/mol, barrier 84.9 ± 0.8 kcal/mol

From NC(S)(Cl)N1CS1
  Cl.NC(=S)N1CS1   energy change -3.5 ± 0.5 kcal/mol, barrier 14.5 ± 0.5 kcal/mol
  Cl.N=C(S)N1CS1   energy change 8.6 ± 0.5 kcal/mol, barrier 25.9 ± 0.5 kcal/mol
  NC([S-])(Cl)[NH+]1CS1   energy change 18.2 ± 0.5 kcal/mol, barrier 30.1 ± 0.5 kcal/mol
  C1NS1.NC(=S)Cl   energy change 6.1 ± 0.5 kcal/mol, barrier 32.0 ± 0.5 kcal/mol
  [NH3+]C([S-])(Cl)N1CS1   energy change 19.4 ± 0.5 kcal/mol, barrier 34.7 ± 0.5 kcal/mol
  N/C(Cl)=N\CSS   energy change -28.5 ± 0.5 kcal/mol, barrier 60.0 ± 2.1 kcal/mol

From CNC1=C=C(C)OCC1C
  C=O.CC#C/C(=C\C)NC   energy change 15.5 ± 0.7 kcal/mol, barrier 35.9 ± 0.7 kcal/mol
  CCCOC(C)=C=C=NC   energy change 1.9 ± 0.7 kcal/mol, barrier 85.2 ± 0.7 kcal/mol